Lowest calculated barriers found (electronic energies, gas phase; relative to separate molecules; ±0.5 kcal/mol)

reaction, reaction energy, barrier (kcal/mol)
C=C/C=C/C#N.N >> N#CC/C=C\CN  -7.3  31.3
C=C/C=C/C#N.N >> C/C=C\C(N)C#N  -7.8  46.0
C=C/C=C/C#N.N >> C=CC(N)CC#N  -11.5  47.1
C=C/C=C/C#N.N >> N#C/C=C/CCN  -11.4  47.8
C=C/C=C/C#N.N >> C=C/C=C/C(=N)N  -10.0  58.1
C=C/C=C/C#N.N >> CC(N)/C=C/C#N  -12.9  61.1
C=C/C=C/C#N.N >> N#CC/C=C/CN  -9.1  61.4